Calculated relative energies of isomers, kJ/mol (gas phase, no zero-point energy; best shapes found; machine-learned potential, ±3 kJ/mol)

C=CC(C)C(F)=C1CC1  0
C[C@H]1[C@@H](C)[C@@]1(F)C1=CC1  86
CCC(C)C(F)=C1C=C1  87

---

C=C1C=N[C@H]2OCC[C@@H]12  0
C=C/C=N\C1=CCCO1  80
C=C=C/N=C1\CCCO1  111